Loss of bromide: 5 computed examples (gas phase, electronic energies; products in contact; closed-shell steps only; ±3 kJ/mol)

barrier, reaction energy in kJ/mol
C=C(C)C(C)N(C)Br → C=C(C)C1C[NH+]1C.[Br-]: 244, -22
C=C(C)N(N)C(Br)CN → C=C(C)N(N)[C]C[NH3+].[Br-]: 274, 215
CC[C@@H](CN)[C@@H](C)CBr → CCC(C=[NH2+])C(C)C.[Br-]: 266, 12
C=C(C)N(N)C(Br)CN → C=C(C)[NH+](N)/C=C/N.[Br-]: 333, 107
CC[C@@H](CN)[C@@H](C)CBr → CC[C@H]1C[NH2+]C[C@@H]1C.[Br-]: 111, 76